Computed activation energies (gas phase, electronic energies; relative to separate molecules; closed-shell steps only; from a machine-learned potential)

reaction, barrier (kcal/mol)
CCO/C(C)=C/C(C)(O)SN>>C=C(C)OCC.CC(=O)SN,68.1 ± 0.8
CCO/C(C)=C/C(C)(O)SN>>C=C(/C=C(\C)OCC)SN.O,71.4 ± 0.8
CCO/C(C)=C/C(C)(O)SN>>C.C=C(/C=C(\O)SN)OCC,84.9 ± 0.8
CCP(C)SC1CC1>>C=CCSP(C)CC,66.7 ± 2.1
CCP(C)SC1CC1>>C/C=C/SP(C)CC,67.3 ± 2.1
CCP(C)SC1CC1>>C=C(C)SP(C)CC,71.5 ± 2.1
C=C1CC(ON)C(=O)S1>>C=C1CC(ON)=C(O)S1,54.0 ± 0.7
C=C1CC(ON)C(=O)S1>>CC(=S)CC(=C=O)ON,75.2 ± 0.6
COCC(O)=S.OC(=S)N1CO1>>COCC(=O)SC(O)(S)N1CO1,8.7 ± 0.8